Computed activation energies (electronic energies, gas phase; relative to separate molecules; closed-shell steps only; from a machine-learned potential, ±0.5 kcal/mol)

{
  "reactant": "C#CN1CC1Br.FOC=C1CC1",
  "reactions_kcal_mol": [
    {
      "product": "O=CC1(C=C=[N+]2CC2Br)CC1.[F-]",
      "barrier": 13
    }
  ]
}

---

{
  "reactant": "C[Si@H]1CCC(=S)[C@@H]1N",
  "reactions_kcal_mol": [
    {
      "product": "C[Si-]1CCC(=S)C1[NH3+]",
      "barrier": 59,
      "type": "[1,3] hydrogen shift"
    }
  ]
}

---

{
  "reactant": "NOC#CC(=O)O",
  "reactions_kcal_mol": [
    {
      "product": "NOC(O)=C=C=O",
      "barrier": 57,
      "type": "[1,3] shift of a group"
    },
    {
      "product": "NOC(=O)C#CO",
      "barrier": 64,
      "type": "[1,3] shift of a group"
    }
  ]
}